Computed reactions, easiest found (electronic energies, gas phase; relative to separate molecules; products apart, ions in contact; closed-shell steps only; from a machine-learned potential)

product, barrier, reaction energy (kcal/mol)

Reactions of C#C[C@@H]1CC[C@H](Cl)[C@@]1(N)S
C#C[C@@H]1CC[C@H](Cl)[C@@]1([NH3+])[S-]	33.1 ± 0.7	16.7 ± 0.7  ([1,3] hydrogen shift)
C#CCCCC(Cl)C(N)=S	64.5 ± 0.7	-1.8 ± 0.7
C#CC(CCCCl)C(N)=S	74.5 ± 0.7	-0.7 ± 0.7

Reactions of Cc1ccc(COC(=O)OCC=O)cc1
C=C=O.Cc1ccc(COC(=O)O)cc1	73.5 ± 0.6	9.6 ± 0.6  (loss of ketene)

Reactions of CC1CSC=N1.COC1(S)CN1
CC1CSC=N1.COC1(S)[CH-][NH2+]1	75.3 ± 0.8	46.4 ± 0.8

Reactions of CC(N)C(=O)NS
CC(N)/C(O)=N\S	46.0 ± 0.5	12.4 ± 0.5  ([1,3] hydrogen shift)
CC(N)C(=N)OS	50.1 ± 0.6	21.3 ± 0.5  ([1,3] shift of a group)
C=CC(=O)NS.N	69.1 ± 0.5	19.6 ± 0.5  (loss of ammonia)
C/C(N)=C(\O)NS	70.3 ± 0.5	20.3 ± 0.5  ([1,3] hydrogen shift)
CCN.O=C=NS	84.5 ± 0.5	23.6 ± 0.5

Reactions of BCN(Br)C1(C)CC1
C=[N+]([BH2-]Br)C1(C)CC1	10.2 ± 0.6	-57.3 ± 0.6
B/C=N/C1(C)CC1.Br	35.8 ± 0.6	-2.9 ± 0.6  (loss of hydrogen bromide)
BC/N=C(\C)CCBr	35.8 ± 0.6	-31.9 ± 0.6
BCC1(N(C)Br)CC1	49.2 ± 0.6	-0.4 ± 0.6

Reactions of C=NNCC=O.S=C1OC1Br
C=N/[NH+]=C/C=O.[S-][C@@H]1O[C@@H]1Br	36.4 ± 2.1	27.9 ± 2.1  (hydrogen transfer between molecules)